Calculated relative energies of isomers, eV (gas phase, no zero-point energy; best shapes found)

C/C=C(\C)COC(=O)OS  0.00
CC1=C(C)OC(OS)OC1  0.48 ± 0.03
C=C=C(C)COC(O)OS  1.66 ± 0.03

CCC1=CCN(C)CC1=O  0.00
CN1CCC2(CC2)C(=O)C1  0.39 ± 0.03
C=[N+]1CCC(CC)=C([O-])C1  1.96 ± 0.03

CCC(=O)C(C)CS  0.00
CCC1(OC)CCS1  0.90 ± 0.02
CC/C(=C\CS)OC  1.01 ± 0.02
CC[C@H](OC)[C@@H]1CS1  1.05 ± 0.02
CC[C@H]1OC[C@@H]1CS  1.13 ± 0.02

CCNC(C)C(C)=O  0.00
C/C=C(\C)OCNC  0.82 ± 0.02
C/C=C(\C)ONCC  2.04 ± 0.02

O=C(F)C(Br)C(=O)S  0.00
O=C(S)O/C=C(\F)Br  1.00 ± 0.02
O[C@H]1C(=S)O[C@]1(F)Br  1.33 ± 0.02
O=C[C@@]1(S)O[C@]1(F)Br  1.80 ± 0.02
F[C@]1(Br)O[C@]2(S)O[C@@H]21  2.64 ± 0.02

C#C/C=C(\BC=N)C(C)O  0.00
C=C=CC1=C(C)ONCB1  0.43 ± 0.03
C#C/C=C1\[BH-]2C[NH+]2OC1C  0.74 ± 0.03
C#C/C=C1\BCNOC1C  0.88 ± 0.03

C[C@]12C[C@H](F)C[C@H]1OC[C@@H]2S  0.00
C=C(S)[C@@]1(C)C[C@H](F)C[C@H]1O  0.40 ± 0.03
C[C@@]1([C@@H](S)CO)C=C[C@@H](F)C1  0.50 ± 0.03
C[C@@H]1C[C@H](F)C[C@H]1OCC=S  0.89 ± 0.03

O=C[C@]1(O)C=N[C@@H]1Br  0.00
O=CC(/C=N/O)=C/Br  0.63 ± 0.02
O=CC(=C\Br)/C=N/O  0.79 ± 0.02
O=C[C@]12[C@@H](Br)N1[C@H]2O  1.11 ± 0.02
O=CC1=CN(O)C1Br  1.62 ± 0.02
O/C=C1/[C@H](Br)N2O[C@H]12  2.28 ± 0.02
O=[N+]1C/C(=C/[O-])C1Br  2.79 ± 0.02

C=C1COC(=O)C1  0.00
C=C=COC(C)=O  1.26 ± 0.01
C#CCOC(C)=O  1.26 ± 0.01
CC(=O)/C=C1/CO1  1.71 ± 0.01
CC(=O)OC1=CC1  2.17 ± 0.01
C#CCOC(=C)O  2.40 ± 0.01
CC1OC=C=CO1  3.03 ± 0.01
CC1(O)C=C=CO1  3.28 ± 0.01
C[C]OC=C=CO  4.83 ± 0.01

NC(S)N(C=O)C=S  0.00
NC(S)/N=C/OC=S  1.03 ± 0.02
[NH3+]C([S-])/N=C/OC=S  1.72 ± 0.03